Calculated barriers (gas phase, no zero-point energy; closed-shell steps only; ±1.9 kJ/mol)

Reactant: C(=[O+]/c1ccccc1)/C1CC1
Product: C=CC/C=[O+]\c1ccccc1
Barrier: 143 kJ/mol

Reactant: C(=[O+]/c1ccccc1)/C1CC1
Product: c1ccc([O+]=C2CCC2)cc1
Barrier: 192 kJ/mol

Reactant: C(=[O+]/c1ccccc1)/C1CC1
Product: CCC=C=[O+]c1ccccc1
Barrier: 208 kJ/mol

* * *

Reactant: C/C=C/CCCCCC
Product: C=CCC.C=CCCC
Barrier: 258 kJ/mol

Reactant: C/C=C/CCCCCC
Product: CC[C@H]1CCCC[C@@H]1C
Barrier: 431 kJ/mol

Reactant: C/C=C/CCCCCC
Product: CCC[C@H]1CC[C@@H]1CC
Barrier: 434 kJ/mol

* * *

Reactant: CO/C=C(\O)NO
Product: COC(O)C(=N)O
Barrier: 133 kJ/mol

Reactant: CO/C=C(\O)NO
Product: CO/C=C(\[O-])[NH2+]O
Barrier: 186 kJ/mol

Reactant: CO/C=C(\O)NO
Product: COC/C(O)=N/O
Barrier: 207 kJ/mol

Reactant: CO/C=C(\O)NO
Product: COCC(=O)NO
Barrier: 252 kJ/mol

Reactant: CO/C=C(\O)NO
Product: COC=C=NO.O
Barrier: 293 kJ/mol